Calculated relative energies of isomers, kcal/mol (gas phase, electronic energies; best shapes found; ±0.3 kcal/mol)

CCC(=O)CC(=O)O  0.0
CCC(=O)C=C(O)O  5.6
CC/C(O)=C\C(=O)O  5.6
C/C=C(\O)CC(=O)O  8.2
C/C=C(/O)CC(=O)O  10.3
C/C=C1/CC(O)(O)O1  33.8